Calculated reaction path (gas phase, no zero-point energy; ±0.4 kcal/mol)

CS(=O)/C=C\N → C[S+](O)/C=C\[NH-] ([1,5] hydrogen shift)

Reactant (Å):
C -0.851 0.456 0.189
C -1.489 -0.414 -0.619
N -1.232 -1.741 -0.791
S 0.503 0.031 1.230
C 1.662 1.248 0.593
O 1.022 -1.298 0.789
H -1.222 1.465 0.299
H -2.340 -0.042 -1.173
H -1.591 -2.177 -1.617
H -0.357 -2.082 -0.423
H 2.586 1.132 1.154
H 1.253 2.245 0.743
H 1.819 1.042 -0.464

Transition state (Å), 25.4 kcal/mol above it:
C -0.836 0.553 -0.201
C -1.579 -0.477 -0.764
N -1.256 -1.737 -0.515
S 0.319 -0.059 0.898
C 1.547 1.221 0.873
O 1.099 -1.212 0.118
H -0.767 1.561 -0.576
H -2.402 -0.227 -1.431
H -1.896 -2.408 -0.911
H 0.194 -1.739 -0.209
H 2.377 0.891 1.490
H 1.098 2.118 1.293
H 1.863 1.378 -0.155

Product (Å), at +21.6 kcal/mol:
C -0.727 0.480 -0.384
C -1.773 -0.442 -0.718
N -1.652 -1.696 -0.430
S 0.345 -0.137 0.698
C 1.486 1.210 0.913
O 1.548 -1.115 0.000
H -0.480 1.337 -0.993
H -2.659 -0.038 -1.210
H -2.514 -2.198 -0.622
H 1.065 -1.925 -0.220
H 2.308 0.849 1.523
H 0.963 2.019 1.410
H 1.851 1.520 -0.062

Bond lengths, start to saddle to product (Å; atoms in order): N3-H10 1.01, 1.48, 2.73; O6-H10 2.00, 1.10, 0.97